Calculated reactions, lowest barriers found (gas phase, no zero-point energy; products apart, ions in contact; closed-shell steps only; from a machine-learned potential)

CC/N=C/CC(Br)CC(C)=O

| product | reaction energy (kcal/mol) | barrier (kcal/mol) |
|---|---|---|
| CC/[NH+]=C/C=C/CC(C)=O.[Br-] | 3.1 ± 0.8 | 53.6 ± 0.8 |
| C=C(C)O.CC/N=C/C=C/Br | 36.3 ± 0.8 | 56.2 ± 0.8 |
| C=C1CC(Br)CCN(CC)O1 | 38.2 ± 0.8 | 68.0 ± 0.8 |
| C=C(O)CC(Br)C/C=N/CC | 11.8 ± 0.8 | 68.7 ± 0.8 |

CC1CC(C)(C)SC1=O

| product | reaction energy (kcal/mol) | barrier (kcal/mol) |
|---|---|---|
| CC(=C=O)CC(C)(C)S | 33.7 ± 0.6 | 68.5 ± 0.7 |
| C=C(C)CC(C)C(O)=S | 25.6 ± 0.6 | 70.3 ± 0.6 |
| CC(C)=CC(C)C(=O)S | 21.4 ± 0.6 | 73.3 ± 2.1 |
| CC1=C(O)SC(C)(C)C1 | 18.9 ± 0.6 | 78.8 ± 0.7 |
| CC(=O)C(C)CC(C)=S | 21.5 ± 0.6 | 90.8 ± 0.7 |
| C[C@H]1C[C@](C)(S)CC1=O | 10.4 ± 0.6 | 93.3 ± 0.6 |
| CC(=O)C1CC(C)(C)S1 | 21.9 ± 0.6 | 96.3 ± 2.1 |
| C[C@H]1[C@H]2C(C)(C)S[C@@]12O | 47.9 ± 0.6 | 108.3 ± 2.1 |

COCNC(C)(C)CO

| product | reaction energy (kcal/mol) | barrier (kcal/mol) |
|---|---|---|
| C=O.COCNC(C)C | 23.9 ± 0.6 | 96.2 ± 0.6 |
| C.CC(C)(CO)NC=O | -18.4 ± 0.6 | 103.2 ± 2.1 |

C=C(CCO)C(C)(F)Cl

| product | reaction energy (kcal/mol) | barrier (kcal/mol) |
|---|---|---|
| C=C(C)C(C)(F)Cl.C=O | 18.1 ± 0.6 | 45.1 ± 0.6 |
| C=C(F)C(=C)CCO.Cl | 18.3 ± 0.6 | 48.2 ± 0.6 |
| C=C(Cl)C(=C)CCO.F | 15.3 ± 0.6 | 64.0 ± 0.6 |
| C[C@@](F)(Cl)[C@@]1(C)CCO1 | 3.7 ± 0.6 | 69.3 ± 0.6 |
| C[C@](F)(Cl)[C@H]1CCOC1 | -9.6 ± 0.6 | 75.5 ± 0.7 |